Isomers, calculated energies in kcal/mol (gas phase, no zero-point energy; best shapes found; from a machine-learned potential, ±0.4 kcal/mol)

| isomer | energy |
|---|---|
| C=C/C=C/C#N | 0.0 |
| C=C=CCC#N | 17.0 |
| C=C1CC1C#N | 22.1 |
| CC1=CC1C#N | 30.0 |
| C#CCN=C=C | 49.6 |
| C#CC1CC1=N | 55.9 |
| C=C=CC1C=N1 | 58.7 |
| C1=C2CN=C2C1 | 88.2 |